Computed reactions, easiest found (electronic energies, gas phase; products apart; closed-shell steps only; machine-learned potential, ±0.6 kcal/mol)

CC(C)C(C)O[N+](=O)[O-]
* CC(=O)C(C)C.O=NO, Ea = 45.4 kcal/mol   ΔE -21.7 kcal/mol
* CC=C(C)C.O=[N+]([O-])O, Ea = 46.3 kcal/mol   ΔE 17.4 kcal/mol
* C=CC(C)C.O=[N+]([O-])O, Ea = 46.8 kcal/mol   ΔE 20.5 kcal/mol